Addition, calculated barrier and reaction energy (electronic energies, gas phase; relative to separate molecules; closed-shell steps only)

(barrier, reaction energy; kJ/mol)
CC1=C(C=S)C1.OC1=NSCC1 | CC1(N2SCCC2=O)C/C1=C/S | 9 ± 4 | -155 ± 4
CC1=C(S)SC1.N#CC1=NOO1 | C[C@]1([C@@]2(C#N)NOO2)CSC1=S | 89 ± 4 | -96 ± 4
NC1(N=O)C=N1.O=CC1(F)NS1 | O=N[C@]1(N[C@H](O)[C@@]2(F)NS2)C=N1 | 122 ± 4 | -63 ± 4
CC(=C=O)CF.CPC(C)CF | C[C@H](CF)P(C)[C@](C)(C=O)CF | 139 ± 4 | -106 ± 4
C=C1OP1C.SNC1=CCN1 | CP1OC1(C)N(S)C1=CCN1 | 190 ± 3 | -130 ± 3
C=CCON=S.CC(C)=C(F)S | CC(C)=C(F)SCCCON=S | 201 ± 4 | -115 ± 4
C#C/C(S)=C/O.C=C=CC(=N)Cl | C=C=C(S)C(O)C(=C=C)C(=N)Cl | 206 ± 9 | -89 ± 4
C/N=C/CF.N=C=C1CC1=O | C/N=C(/CF)OC1=C(C=N)C1 | 211 ± 3 | -45 ± 3
CC/C=N/C=N.C[SiH](F)Br | CCC/N=C/N[Si](C)(F)Br | 213 ± 3 | -212 ± 3
N=C1OCC1Br.O=C(F)/C=C/F | N=C1O[C@H]([C@H](F)/C=C(\O)F)[C@H]1Br | 267 ± 4 | -26 ± 4